Calculated reactions (electronic energies, gas phase; closed-shell steps only)

reactant: COc1cc[c:1](BCB(O)[OH:3])[cH:2]c1
product: COC1=C[C@H:2]2[C@@H:1](BCB(O)[O:3]2)C=C1
bonds: broken O3–H4; formed C1–H4, C2–O3
barrier: 75.2 ± 0.9 kcal/mol

reactant: O[C:2](C[BH:1]CC1CO1)=[O:3]
product: O[C@@H:2]1C[B:1](C[C@@H]2CO2)[O:3]1
bonds: broken B1–H4; formed B1–O3, C2–H4
barrier: 49.3 ± 0.6 kcal/mol

reactant: O=C(O)CB[CH2:1][CH:2]1C[O:3]1
product: O=C(O)CB/[CH:1]=[CH:2]/C[OH:3]
bonds: broken C1–H4, C2–O3; formed O3–H4
barrier: 50.0 ± 0.7 kcal/mol

reactant: O=C(O)CBC[CH:1]1[CH2:2][O:3]1
product: O=C(O)CBC[CH2:1][CH:2]=[O:3]
bonds: broken C1–O3, C2–H4; formed C1–H4
barrier: 62.9 ± 2.1 kcal/mol

reactant: O=[C:2]([CH2:1]BCC1CO1)[OH:3]
product: O=[C:2]=[CH:1]BCC1CO1.[OH2:3]
bonds: broken C1–H4, C2–O3; formed O3–H4
barrier: 64.4 ± 0.6 kcal/mol

reactant: O=[C:2]([CH2:1]BCC1CO1)[OH:3]
product: B(CC1CO1)[CH3:1].O=[C:2]=[O:3]
bonds: broken C1–C2, O3–H4; formed C1–H4
barrier: 72.7 ± 0.6 kcal/mol

reactant: C=CCC[BH:1][C:2](=O)[OH:3]
product: C=CCC[BH:1][OH:3].[O+]#[C-:2]
bonds: broken B1–C2, C2–O3; formed B1–O3
barrier: 12.6 ± 0.6 kcal/mol

reactant: O=[C:2]([BH:1]CC[CH:4]=[CH2:5])[OH:3]
product: [O+]#[C:2][BH-:1]1CC[CH:4]1[CH2:5][OH:3]
bonds: broken C2–O3; formed B1–C4, O3–C5
barrier: 41.0 ± 0.6 kcal/mol